Calculated reactions, lowest barriers found (electronic energies, gas phase; products apart; ±0.6 kcal/mol)

From CC(O)(O)OC(F)(F)F
1. CC(=O)O.F.O=C(F)F; activation energy 22 kcal/mol, reaction energy 4 kcal/mol
2. CC(=O)O.OC(F)(F)F; activation energy 28 kcal/mol, reaction energy -5 kcal/mol
3. CC(=O)OC(F)(F)F.O; activation energy 43 kcal/mol, reaction energy 2 kcal/mol
4. C=C(O)OC(F)(F)F.O; activation energy 80 kcal/mol, reaction energy 27 kcal/mol